Isomers by computed energy, kcal/mol (electronic energies, gas phase; best shapes found; ±0.6 kcal/mol)

| isomer | energy |
|---|---|
| C=C/C=C/NN | 0.0 |
| C=C/C=C\NN | 2.9 |
| NNC1C=CC1 | 16.1 |
| NN1[C@@H]2CC[C@@H]21 | 24.8 |

---

| isomer | energy |
|---|---|
| CC1C=C(F)C(=N)C1 | 0.0 |
| CC(C)/C=C(/F)C#N | 5.9 |
| C[C@@H]1C[C@H]1[C@H](F)C#N | 13.8 |
| C/C=C/C(F)=C=NC | 39.1 |
| C[C@@H]1C[C@H]1C(F)=C=N | 43.2 |

---

| isomer | energy |
|---|---|
| C[C@@H](O)C(=O)[Si@](C)(N)CO | 0.0 |
| C[C@@H](O)[C@@]1(O)N[Si@]1(C)CO | 32.2 |
| CC(O)/C(O)=[NH+]/[Si-](C)CO | 35.8 |

---

| isomer | energy |
|---|---|
| C=N/C(CN)=N\CS | 0.0 |
| C=N/C(CN)=N/SC | 1.7 |
| C=N/C(CN)=N/CS | 2.2 |
| C/N=C(/CN)N1CS1 | 15.2 |

---

| isomer | energy |
|---|---|
| CC(CNS)C(=O)CCl | 0.0 |
| C[C@@H]1CNO[C@]1(S)CCl | 23.2 |
| CC(CNO)C(=S)CCl | 33.1 |
| CC(CNO)/C(S)=C/Cl | 33.5 |

---

| isomer | energy |
|---|---|
| CC#C/C(N)=C(\COC)NCl | 0.0 |
| CC#C[C@]1(N)[C@H](NCl)[C@@H]1OC | 17.6 |
| C=C=[C-]/C([NH3+])=C(\COC)NCl | 67.8 |